Calculated reactions, lowest barriers found (gas phase, electronic energies; reactants and products apart; closed-shell steps only; from a machine-learned potential)

Reactions of CCC1=CC1S.O=C1N=CC1O
  CCC1=C(S)[C@H]1[C@H]1NC(=O)[C@H]1O   barrier 16.4 ± 0.8 kcal/mol, ΔE -42.1 ± 0.8 kcal/mol
  C/C=C1\[C@H]([C@H]2NC(=O)[C@H]2O)[C@H]1S   barrier 17.0 ± 0.9 kcal/mol, ΔE -49.1 ± 0.9 kcal/mol

* * *

Reactions of C=CC(C#N)OC(C)C
  C/C=C\C#N.CC(C)=O   barrier 44.4 ± 0.6 kcal/mol, ΔE -7.3 ± 0.6 kcal/mol
  C/C=C/C#N.CC(C)=O   barrier 45.1 ± 0.6 kcal/mol, ΔE -6.8 ± 0.6 kcal/mol
  CC(C)OC1(C#N)CC1   barrier 65.5 ± 0.7 kcal/mol, ΔE 3.4 ± 0.6 kcal/mol
  C=CC1(OC(C)C)C=N1   barrier 69.6 ± 0.7 kcal/mol, ΔE 33.5 ± 0.6 kcal/mol
  C=C=CC#N.CC(C)O   barrier 79.9 ± 0.6 kcal/mol, ΔE 24.1 ± 0.6 kcal/mol
  C#C.CC(C)OC=C=N   barrier 84.9 ± 0.6 kcal/mol, ΔE 67.4 ± 0.6 kcal/mol
  CC/C=C/C#N.CC=O   barrier 90.6 ± 0.7 kcal/mol, ΔE 0.3 ± 0.6 kcal/mol

* * *

Reactions of CCCC(CC)(CO)OC
  C=O.CCCC(CC)OC   barrier 96.8 ± 0.4 kcal/mol, ΔE 19.7 ± 0.4 kcal/mol

* * *

Reactions of CO/[NH+]=C1\[BH-]2CC21
  C=O.N=C1BCC1   barrier 41.5 ± 0.6 kcal/mol, ΔE -12.9 ± 0.5 kcal/mol
  COBCC=C=N   barrier 48.9 ± 0.5 kcal/mol, ΔE -69.1 ± 0.5 kcal/mol
  CO/N=C1\BCC1   barrier 62.8 ± 0.5 kcal/mol, ΔE -3.0 ± 0.5 kcal/mol

* * *

Reactions of CN/C(Cl)=C(\C)OCF
  CN=C=C(C)OCF.Cl   barrier 38.9 ± 0.6 kcal/mol, ΔE 27.9 ± 0.6 kcal/mol
  C/N=C(\Cl)C(C)OCF   barrier 63.2 ± 0.6 kcal/mol, ΔE -10.5 ± 0.6 kcal/mol
  CNC(Cl)(CF)C(C)=O   barrier 78.9 ± 2.1 kcal/mol, ΔE -17.9 ± 0.6 kcal/mol
  C=C=C(Cl)NC.OCF   barrier 84.7 ± 0.6 kcal/mol, ΔE 34.0 ± 0.6 kcal/mol
  CN/C(C)=C(\Cl)OCF   barrier 92.1 ± 0.7 kcal/mol, ΔE -1.6 ± 0.6 kcal/mol

* * *

Reactions of COC1OC=C(CP)O1
  C=C1O[C@H](OC)O[C@H]1P   barrier 50.0 ± 0.6 kcal/mol, ΔE -0.7 ± 0.6 kcal/mol
  CO[C@H]1O[C@@H]1C(=O)CP   barrier 57.8 ± 0.7 kcal/mol, ΔE 8.6 ± 0.6 kcal/mol
  CC(OC=O)C(=O)CP   barrier 66.6 ± 0.6 kcal/mol, ΔE -29.6 ± 0.6 kcal/mol
  CC(C=O)(CP)OC=O   barrier 70.1 ± 0.6 kcal/mol, ΔE -24.5 ± 0.6 kcal/mol
  COC1=[O+][C-](CP)CO1   barrier 73.8 ± 0.6 kcal/mol, ΔE 52.4 ± 2.1 kcal/mol

* * *

Reactions of CC[C@H](C)[C@@H](O)N(C)C
  CCC(C)C=O.CNC   barrier 38.2 ± 0.6 kcal/mol, ΔE 13.4 ± 0.6 kcal/mol
  CC/C(C)=C\N(C)C.O   barrier 55.9 ± 0.6 kcal/mol, ΔE 14.2 ± 0.6 kcal/mol
  CCCC.CN(C)C=O   barrier 78.4 ± 0.6 kcal/mol, ΔE -3.8 ± 0.6 kcal/mol
  CCC(C)(O)CN(C)C   barrier 99.6 ± 0.6 kcal/mol, ΔE -0.1 ± 0.6 kcal/mol

* * *

Reactions of NC/C(=C(/Br)NO)C1CO1
  [NH3+]C/C(=C(/Br)[N-]O)C1CO1   barrier 22.1 ± 0.7 kcal/mol, ΔE 18.3 ± 0.7 kcal/mol
  N=C(Br)/C(=C\N)C1CO1.O   barrier 43.1 ± 2.1 kcal/mol, ΔE -43.5 ± 0.7 kcal/mol
  NC/C(=C/C=O)C(Br)NO   barrier 55.1 ± 2.1 kcal/mol, ΔE -27.0 ± 0.7 kcal/mol
  NC[C@H](/C(Br)=N/O)[C@H]1CO1   barrier 56.1 ± 0.7 kcal/mol, ΔE -14.3 ± 0.7 kcal/mol

* * *

Reactions of C[C@]12CC1=NC[C@@H]2O
  [C-]#[N+]CC(O)C(=C)C   barrier 14.2 ± 0.6 kcal/mol, ΔE -32.2 ± 0.6 kcal/mol

* * *

Reactions of CP1=[BH-]CC[O+]=1.OC1=NCC1=S
  CP1=[O+]CC[B-]=1OC1=NCC1=S.[H][H]   barrier 23.8 ± 0.8 kcal/mol, ΔE -19.8 ± 0.8 kcal/mol
  CP1=[O+]CC[B-]=1O.S=C1C=NC1   barrier 33.4 ± 0.8 kcal/mol, ΔE -33.5 ± 0.8 kcal/mol

* * *

Reactions of CCC#CC1=C(C)OCN=C1
  C=N/C=C(/C#CCC)C(C)=O   barrier 20.5 ± 0.8 kcal/mol, ΔE 11.4 ± 0.8 kcal/mol
  CCC#CC1=CN=COC1C   barrier 48.3 ± 0.8 kcal/mol, ΔE -1.1 ± 0.8 kcal/mol
  CCC#C[C@H]1[C@@H]2N=CO[C@]12C   barrier 52.9 ± 0.8 kcal/mol, ΔE 10.6 ± 0.8 kcal/mol

* * *

Reactions of FC1(F)CCC12NO2
  O=C1CCC(F)(F)N1   barrier 34.6 ± 2.1 kcal/mol, ΔE -93.7 ± 0.6 kcal/mol
  O=C1NCCC1(F)F   barrier 37.3 ± 2.2 kcal/mol, ΔE -80.0 ± 0.6 kcal/mol
  F.FC1=CCC12NO2   barrier 74.6 ± 0.6 kcal/mol, ΔE 24.8 ± 0.6 kcal/mol